Lowest calculated barriers found (gas phase, electronic energies; reactants and products apart; closed-shell steps only)

Reactions of ClC1COC=N1

| product | barrier (kJ/mol) | reaction energy (kJ/mol) |
|---|---|---|
| Cl.c1cocn1 | 180 ± 2 | 15 ± 2 |
| ClC1N=CCO1 | 183 ± 2 | 23 ± 2 |
| O=C/N=C\CCl | 219 ± 2 | 31 ± 2 |
| ClC1CN=CO1 | 292 ± 2 | -5 ± 2 |
| C/C(Cl)=N\C=O | 294 ± 2 | -2 ± 2 |
| [C-]#[N+]C(Cl)CO | 311 ± 2 | 95 ± 2 |

* * *

Reactions of N=CCCCO.c1c[nH]cn1

| product | barrier (kJ/mol) | reaction energy (kJ/mol) |
|---|---|---|
| N[C@@H](CCCO)[C@H]1C=NC=N1 | 126 ± 3 | -5 ± 3 |
| OCC/C=C\NC1CN=CN1 | 212 ± 3 | 8 ± 3 |
| OCCC/C=N\C1CN=CN1 | 278 ± 3 | 19 ± 3 |
| N=CCC[C@@H](O)[C@@H]1N=CCN1 | 300 ± 3 | 4 ± 3 |
| N=C[C@@H](CCO)[C@H]1C=NCN1 | 302 ± 3 | 36 ± 3 |

* * *

Reactions of C=C(C)CC=N.C=P

| product | barrier (kJ/mol) | reaction energy (kJ/mol) |
|---|---|---|
| CPC/C(C)=C/C=N | 70 ± 2 | -137 ± 2 |

* * *

Reactions of N=C(Cc1ccc(F)cc1)c1ccccc1

| product | barrier (kJ/mol) | reaction energy (kJ/mol) |
|---|---|---|
| FC1=C[C@@H]2N=C(c3ccccc3)C[C@H]2C=C1 | 438 ± 5 | 102 ± 5 |